Easiest reactions found, calculated (gas phase, electronic energies; from a machine-learned potential, ±0.7 kcal/mol)

B[C@@]1(O)C=C(Cl)[C@]1(C)OC

| product | barrier (kcal/mol) | reaction energy (kcal/mol) |
|---|---|---|
| COC1(C)[BH2-]C(=[OH+])C=C1Cl | 3.0 | -21.4 |
| BC(=O)C(C)(OC)C(=C)Cl | 72.0 | -6.0 |